Computed activation energies (electronic energies, gas phase; ±0.4 kcal/mol)

Reactions of CN(C)CCCl
1. CC(Cl)N(C)C; barrier 52.0 kcal/mol
2. C=CN(C)C.Cl; barrier 59.2 kcal/mol
3. C=CCl.CNC; barrier 62.3 kcal/mol
4. CN1CCC1.Cl; barrier 86.2 kcal/mol